Calculated reactions, lowest barriers found (gas phase, no zero-point energy; reactants and products apart; closed-shell steps only)

**C#CC(C)(F)CC(C)C**
- C#CC(=C)CC(C)C.F: ΔE +46 ± 3 kJ/mol; barrier 245 ± 3 kJ/mol
- C#C/C(C)=C/C(C)C.F: ΔE +43 ± 3 kJ/mol; barrier 252 ± 3 kJ/mol
- C=CC(C)(F)C=C(C)C: ΔE -60 ± 3 kJ/mol; barrier 340 ± 9 kJ/mol
- C=C1CC1(F)CC(C)C: ΔE +27 ± 3 kJ/mol; barrier 361 ± 9 kJ/mol
**C=C[SiH2]Cl.CS**
- CSC(C)[SiH2]Cl: ΔE -104 ± 2 kJ/mol; barrier 174 ± 2 kJ/mol
- CSCC[SiH2]Cl: ΔE -103 ± 2 kJ/mol; barrier 195 ± 2 kJ/mol
**O=C(O)[SiH2]Cl.Oc1ccccc1**
- O=C(O)[SiH2]Cl.O=C1C=CC=CC1: ΔE +79 ± 4 kJ/mol; barrier 156 ± 4 kJ/mol
- O=C(O)[Si@H](Cl)[C@H]1C=CCC=C1O: ΔE -8 ± 4 kJ/mol; barrier 174 ± 4 kJ/mol
- O=C(O)[SiH](Cl)C1(O)C=CCC=C1: ΔE +29 ± 4 kJ/mol; barrier 178 ± 4 kJ/mol
- O=C(O)[Si@H](Cl)[C@@H]1C=C[C@@H](O)C=C1: ΔE +15 ± 4 kJ/mol; barrier 181 ± 4 kJ/mol
- O=C(OC1C=CC=C(O)C1)[SiH2]Cl: ΔE +68 ± 4 kJ/mol; barrier 199 ± 4 kJ/mol
- O[C@]1([SiH2]Cl)O[C@@H]2C=C[C@@]1(O)C=C2: ΔE +160 ± 4 kJ/mol; barrier 218 ± 4 kJ/mol
**CC(=O)O.FC(F)(F)[SiH2]Cl**
- CC(O)(Cl)O[SiH2]C(F)(F)F: ΔE +33 ± 3 kJ/mol; barrier 101 ± 3 kJ/mol
- C[C@H](O)O[Si@H](Cl)C(F)(F)F: ΔE -126 ± 3 kJ/mol; barrier 112 ± 3 kJ/mol
- CC(=O)O[SiH2]C(F)(F)F.Cl: ΔE +6 ± 3 kJ/mol; barrier 116 ± 3 kJ/mol
- CC=O.O[SiH](Cl)C(F)(F)F: ΔE -79 ± 3 kJ/mol; barrier 167 ± 3 kJ/mol
- CC(=O)O[SiH](Cl)C(F)(F)F.[H][H]: ΔE -69 ± 3 kJ/mol; barrier 177 ± 3 kJ/mol
- CC(=O)O[SiH2]Cl.FC(F)F: ΔE -129 ± 3 kJ/mol; barrier 197 ± 3 kJ/mol
**Cl[SiH2]c1cccs1.c1c[nH]cn1**
- Cl[SiH2]C1=C[C@H]2[C@@H](S1)[C@@H]1N=C[C@H]2N1: ΔE +58 ± 4 kJ/mol; barrier 138 ± 4 kJ/mol
- Cl[Si@H](c1cccs1)[C@@H]1C=NCN1: ΔE -9 ± 4 kJ/mol; barrier 147 ± 4 kJ/mol
- Cl[SiH2][C@]12C=C[C@H](S1)[C@@H]1N=CN[C@@H]12: ΔE +47 ± 4 kJ/mol; barrier 159 ± 4 kJ/mol
- Cl[Si@H](c1cccs1)[C@H]1N=CCN1: ΔE -8 ± 4 kJ/mol; barrier 184 ± 4 kJ/mol
- Cl[SiH2][C@H]1SC=C[C@@H]1[C@@H]1C=NC=N1: ΔE +55 ± 4 kJ/mol; barrier 202 ± 4 kJ/mol
- Cl[SiH2][C@H]1SC=C[C@@H]1[C@H]1C=NC=N1: ΔE +63 ± 4 kJ/mol; barrier 208 ± 4 kJ/mol
- Cl[SiH2]C1=C[C@H]([C@@H]2C=NC=N2)CS1: ΔE +49 ± 4 kJ/mol; barrier 214 ± 4 kJ/mol
- Cl[Si@H](c1cccs1)[C@@H]1CN=CN1: ΔE -39 ± 4 kJ/mol; barrier 221 ± 4 kJ/mol
- Cl[SiH2]C1=CC[C@H]([C@H]2C=NC=N2)S1: ΔE +47 ± 4 kJ/mol; barrier 226 ± 4 kJ/mol
- Cl[SiH2][C@H]1SC=C[C@@H]1C1N=CC=N1: ΔE +50 ± 4 kJ/mol; barrier 227 ± 4 kJ/mol
**C/C(O)=N/C(CO)N=C=CO**
- C[C@](O)(/N=C/CO)[C@H](O)C#N: ΔE -99 ± 3 kJ/mol; barrier 73 ± 3 kJ/mol
- CC(=O)NC(CO)N=C=CO: ΔE -48 ± 3 kJ/mol; barrier 152 ± 3 kJ/mol
- C[C@]1(O)N[C@@H](N=C=CO)CO1: ΔE -17 ± 3 kJ/mol; barrier 188 ± 3 kJ/mol